Computed reactant, transition state and product (gas phase, electronic energies; ±0.7 kcal/mol)

SC1=CCCCS1 → [S-]C1=CCCC[SH+]1 ([1,3] hydrogen shift)

Reactant (Å):
S 2.02 1.63 -1.99
C 0.87 0.78 -0.95
C 1.19 -0.41 -0.42
C 0.39 -1.15 0.61
C -0.71 -0.32 1.25
C -1.54 0.40 0.20
S -0.59 1.69 -0.63
H 1.14 1.94 -2.95
H 2.11 -0.87 -0.77
H 1.07 -1.52 1.38
H -0.04 -2.04 0.15
H -1.35 -0.96 1.85
H -0.27 0.43 1.92
H -1.91 -0.31 -0.54
H -2.40 0.91 0.65

Transition state (Å), 44.8 kcal/mol above it:
S 1.95 1.53 -2.23
C 1.21 0.70 -0.90
C 1.39 -0.46 -0.26
C 0.47 -1.09 0.74
C -0.79 -0.28 1.09
C -1.42 0.41 -0.11
S -0.23 1.70 -0.57
H 0.02 1.94 -1.99
H 2.24 -1.06 -0.58
H 1.01 -1.30 1.67
H 0.16 -2.06 0.35
H -1.53 -0.95 1.53
H -0.56 0.48 1.84
H -1.56 -0.26 -0.96
H -2.37 0.90 0.14

Product (Å), at 37.9 kcal/mol:
S 2.26 1.62 -2.01
C 1.32 0.71 -0.94
C 1.44 -0.44 -0.26
C 0.43 -1.11 0.64
C -0.74 -0.25 1.09
C -1.43 0.44 -0.08
S -0.22 1.65 -0.70
H -0.56 1.67 -1.99
H 2.37 -0.97 -0.41
H 0.95 -1.48 1.53
H 0.04 -2.00 0.14
H -1.47 -0.87 1.61
H -0.40 0.50 1.80
H -1.67 -0.26 -0.88
H -2.32 0.99 0.22

Bond lengths, start to saddle to product (Å; atoms in order): S1–H8 1.34, 1.99, 2.82; S7–H8 2.91, 1.47, 1.34


CNC(=O)[C@@H](O)[C@@]1(C)CC1=O → CN[C@]1(O)O[C@H]1[C@@]1(C)CC1=O

Reactant (Å):
C -1.11 2.44 -1.66
N -1.13 1.18 -0.95
C -0.32 0.17 -1.31
O 0.39 0.21 -2.30
C -0.30 -1.07 -0.41
O 0.37 -2.09 -1.09
C 0.36 -0.80 0.93
C 0.37 -2.00 1.85
C 1.64 0.10 0.96
C 0.36 0.53 1.54
O -0.26 1.39 2.10
H -1.09 2.25 -2.72
H -2.01 3.00 -1.41
H -0.24 3.04 -1.39
H -1.59 1.13 -0.05
H -1.33 -1.38 -0.22
H 0.77 -1.65 -1.86
H -0.65 -2.32 2.08
H 0.89 -2.83 1.37
H 0.87 -1.77 2.79
H 2.45 -0.20 1.61
H 1.95 0.56 0.02

Transition state (Å), 48.7 kcal/mol above it:
C -1.49 1.79 -2.60
N -1.40 1.12 -1.31
C -0.34 0.45 -0.91
O 0.81 0.78 -1.51
C -0.41 -0.65 0.06
O -0.13 -1.48 -1.00
C 0.52 -0.72 1.26
C 0.53 -2.10 1.87
C 1.89 0.07 1.31
C 0.71 0.45 2.11
O 0.22 1.26 2.85
H -1.48 1.06 -3.41
H -2.42 2.35 -2.63
H -0.65 2.47 -2.72
H -2.25 0.93 -0.81
H -1.44 -0.74 0.46
H 1.31 -0.05 -1.49
H -0.48 -2.37 2.21
H 0.84 -2.82 1.12
H 1.20 -2.15 2.73
H 2.70 -0.45 1.80
H 2.17 0.71 0.50

Product (Å), at 38.2 kcal/mol:
C -1.38 1.21 -2.94
N -1.33 1.25 -1.48
C -0.34 0.44 -0.91
O 0.91 0.85 -1.32
C -0.57 -0.25 0.36
O -0.48 -0.99 -0.90
C 0.46 -0.56 1.39
C 0.61 -2.03 1.72
C 1.75 0.34 1.53
C 0.64 0.40 2.49
O 0.18 0.91 3.47
H -1.48 0.19 -3.34
H -2.23 1.80 -3.27
H -0.47 1.66 -3.34
H -2.22 1.03 -1.07
H -1.59 -0.24 0.75
H 1.48 0.08 -1.28
H -0.35 -2.44 2.05
H 0.93 -2.57 0.83
H 1.33 -2.18 2.51
H 2.66 -0.17 1.82
H 1.87 1.17 0.85

Bond lengths, start to saddle to product (Å; atoms in order): O6–H17 0.97, 2.09, 2.26; C3–O6 2.38, 1.94, 1.43; O4–H17 1.95, 0.97, 0.96